Lowest calculated barriers found (gas phase, electronic energies; products apart; closed-shell steps only)

{
  "reactant": "CC(SO)C(C)(C)CF",
  "reactions_kcal_mol": [
    {
      "product": "CC(=S)C(C)(C)CF.O",
      "reaction_energy": -0.9,
      "barrier": 57.1,
      "error": 0.6,
      "type": "loss of water"
    },
    {
      "product": "C=C(C)C(C)SO.CF",
      "reaction_energy": 24.5,
      "barrier": 89.1,
      "error": 2.1,
      "type": "loss of fluoromethane"
    },
    {
      "product": "CC(C)(CF)CCSO",
      "reaction_energy": 0.1,
      "barrier": 96.2,
      "error": 0.7
    }
  ]
}